Calculated relative energies of isomers, kcal/mol (electronic energies, gas phase; best shapes found; from a machine-learned potential, ±0.7 kcal/mol)

ClCC1=NCCS1  0
ClC1=NCCSC1  6
C=C/N=C(/Cl)CS  23
C/C=N\C1(Cl)CS1  25
C=C(Cl)NCC=S  28

C=NC1BNC(C)(C)C1  0
C=NC(BN)C=C(C)C  10
C=NC(BN)CC(=C)C  12

C[SiH]1CC2=[NH+]C3CC3[BH-]2O1  0
C=C1B[C@H](C[Si@H](C)O)C=N1  17
CC1=N[C@@H]2[C@H](B1)[C@@H]2[Si@H](C)O  22
C=C1B[C@H]2[C@@H](N1)[C@H]2[Si@H](C)O  24
C=C1BCC(/C=[Si](\C)O)N1  40
C[Si@@H]1OCC2=[NH+][C@@H]3[C@H]([BH2-]2)[C@@H]31  46

CC1OC(=O)C(O)=CC1=N  0
CC1OC(=O)C(=O)C=C1N  1
CC1OC(=O)C(O)=C=C1N  41
C[C@]12OC(=O)C(O)=C1[C@@H]2N  59